[1,3] shift of a group, calculated barrier and reaction energy (electronic energies, gas phase; closed-shell steps only)

(barrier, reaction energy; kJ/mol)
CNC1=C(F)CCC1F>>CNC1=CCCC1(F)F  240 ± 3  -45 ± 3
C=C[N+](C)(C)C(C)=O>>C=C/[N+](C)=C(/C)OC  245 ± 3  -28 ± 2
C=C1CC[C@@H](F)O[C@@]1(C)Cl>>C/C(Cl)=C1/CCC(F)OC1  331 ± 9  7 ± 3
NC1(N)C=C(Cl)C1>>NC1=CC(N)(Cl)C1  297 ± 2  -30 ± 2
O=C(CB(O)O)C(O)S>>C=C(OB(O)O)C(O)S  150 ± 3  -29 ± 3
C=C(C)C(N)(O)N=O>>C/C(CN=O)=C(/N)O  102 ± 2  -7 ± 2
C1CC1=C1NO1>>O=C1NC12CC2  56 ± 9  -203 ± 2
CSC(=C=N)[C@@H]1C[C@H]1C>>CSC1=CCC(C)C1=N  222 ± 9  -156 ± 3
FC/C=C/C=[O+]/[B-](F)(F)F>>FC/C=C/C(F)OB(F)F  131 ± 3  41 ± 3
CC#CCC(=O)C(O)F>>C=C=C(C)C(=O)C(O)F  247 ± 3  -13 ± 3
C#CC(O)C(C)=O>>CC(=O)C=C=CO  264 ± 2  -16 ± 1
CC(=O)C(O)[SiH3]>>C/C(=C\O)O[SiH3]  125 ± 2  -37 ± 2
CC(C=O)C(=O)Cl>>C/C=C(\Cl)OC=O  223 ± 2  46 ± 2
C/C=N/C1(C=S)CO1>>CC1N=C(C=S)CO1  133 ± 9  -118 ± 2
CC(=O)C(O)C(C)=O>>CC(=O)O/C(C)=C/O  248 ± 2  31 ± 1
COC(=S)C(=O)P>>CSC(=O)C(=O)P  212 ± 2  -60 ± 2
CC#CC(O)C(C)=O>>CC(=O)C=C=C(C)O  287 ± 1  -17 ± 1
O=C(CC(F)F)C(O)[N+](=O)[O-]>>O=C(CC(F)F)O/[N+]([O-])=C\O  211 ± 3  46 ± 3
C/C(F)=N\C#CSBr>>C/C(F)=N\C(Br)=C=S  150 ± 9  -23 ± 2
COC1=NC(C)(Cl)C1=O>>COC1(Cl)N=C(C)C1=O  151 ± 3  25 ± 3
C=C1C=C(C)COO1>>CC1=CC(=O)COC1  94 ± 9  -275 ± 1
CC1=C[C@@]2(F)O[C@@H]1OC2=O>>C[C@]12C=C(F)C(=O)O[C@H]1O2  195 ± 3  25 ± 3
NC#CC(N)F>>NC=C=C(N)F  163 ± 2  -7 ± 2
CC1(N=O)CC1=O>>CC1=NOC(=O)C1  42 ± 2  -279 ± 2